Calculated reactions (gas phase, electronic energies; relative to separate molecules; closed-shell steps only)

From C=C[C@H](C(=O)F)[C@@H](N)O
→ C=CC(C=O)C(=O)F.N: barrier 1.80 ± 0.03 eV  (loss of ammonia)
→ C=CC(C=N)C(=O)F.O: barrier 2.53 ± 0.03 eV  (loss of water)
→ C=CC(=C=O)C(N)O.F: barrier 2.54 ± 0.03 eV  (loss of hydrogen fluoride)
→ C[C@H]1O[C@H](N)[C@H]1C(=O)F: barrier 3.06 ± 0.03 eV

From C=NC1NN1.NOC1(F)CC1
→ FC1(ONCNC2NN2)CC1: barrier 1.78 ± 0.03 eV  (addition)

From C[C@]1(F)O[C@H]2OC[C@@H]1[C@@H]2N
→ C=C1O[C@H]2OC[C@@H]1[C@@H]2N.F: barrier 2.34 ± 0.03 eV  (loss of hydrogen fluoride)
→ C=C(F)[C@@H]1CO[C@H](O)[C@H]1N: barrier 3.10 ± 0.03 eV
→ C[C@@]1(F)C=CO[C@@H]([CH-][NH3+])O1: barrier 3.91 ± 0.03 eV
→ C[C@@]1(F)CCO[C@@H](C=N)O1: barrier 4.30 ± 0.03 eV

From C=C=C(C)C(=C)N
→ C=C1CC(N)=C1C: barrier 1.47 ± 0.02 eV  (ring closure (ring of 4))
→ C#C/C(C)=C(\C)N: barrier 2.13 ± 0.02 eV  ([1,5] hydrogen shift)
→ C=CC(=C)C(C)=N: barrier 2.97 ± 0.02 eV
→ C#CN.CC#CC: barrier 3.47 ± 0.02 eV

From NC/C=N/[OH2+]
→ NC/C=[NH+]/O: barrier 1.53 ± 0.02 eV  ([1,2] hydrogen shift)

From C=CC#C/C(C)=C/P
→ C=CC#CC1(C)CP1: barrier 1.83 ± 0.02 eV
→ C=CC=C=C(C)C=P: barrier 2.70 ± 0.02 eV  ([1,5] hydrogen shift)
→ CC=C=C1C(C)=C1P: barrier 3.40 ± 0.02 eV
→ CC1=C=C=CCC1P: barrier 3.78 ± 0.09 eV  (ring closure (ring of 6))
→ CC(=C=C1C=C1)CP: barrier 3.91 ± 0.03 eV

From [OH2+]/N=C/Cc1ccc(C(F)(F)F)cc1
→ O/[NH+]=C/Cc1ccc(C(F)(F)F)cc1: barrier 1.52 ± 0.04 eV  ([1,2] hydrogen shift)

From CC(=O)C/C=N/[OH2+]
→ CC(=[OH+])C/C=N/O: barrier 0.59 ± 0.02 eV  ([1,6] hydrogen shift)
→ CC(=O)C/C=[NH+]/O: barrier 1.54 ± 0.02 eV  ([1,2] hydrogen shift)

From CC=C=C=CC(C)(N)CCS
→ C#C/C=C/C.C/C(N)=C\CS: barrier 2.41 ± 0.03 eV

From CC(=S)S[C@](C)(Cl)[C@H](C)ON
→ C=C(SC(C)=S)C(C)ON.Cl: barrier 1.99 ± 0.04 eV  (loss of hydrogen chloride)
→ CC(=[SH+])S[C@](C)(Cl)[C@H](C)O[NH-]: barrier 2.30 ± 0.09 eV  ([1,7] hydrogen shift)
→ C[C@@H]1SNO[C@@H](C)[C@@](C)(Cl)S1: barrier 2.45 ± 0.03 eV
→ CC(=S)S/C(C)=C(/C)ON.Cl: barrier 2.63 ± 0.03 eV  (loss of hydrogen chloride)
→ C=CC(C)(Cl)SC(C)=S.NO: barrier 3.10 ± 0.03 eV

From NC(=O)C/C=N/[OH2+]
→ [NH2+]=C(O)C/C=N/O: barrier 0.32 ± 0.02 eV  ([1,6] hydrogen shift)
→ C#[N+]CC(N)=O.O: barrier 0.59 ± 0.02 eV  (loss of water)
→ NC(=O)C/C=[NH+]/O: barrier 1.53 ± 0.02 eV  ([1,2] hydrogen shift)

From N[C@]1(Cl)NO[C@@H](Br)OC1=O
→ Cl.NC1=NOC(Br)OC1=O: barrier 1.07 ± 0.03 eV  (loss of hydrogen chloride)
→ Cl.N=C1NOC(Br)OC1=O: barrier 1.10 ± 0.03 eV  (loss of hydrogen chloride)
→ NC(Cl)(NOC=O)C(=O)Br: barrier 1.96 ± 0.03 eV
→ N[C@]1(Cl)N2O[C@@H](Br)O[C@]21O: barrier 3.66 ± 0.03 eV